Isomers by computed energy, kcal/mol (electronic energies, gas phase; best shapes found; ±0.8 kcal/mol)

C/C(=C\Cl)N(C)/C=C\C(=O)Br < CC1=C(Cl)OC(Br)C=CN1C < C=C1N(C)CC[C@@]2(Br)O[C@@]12Cl < CC1=C(Cl)OC(Br)=CCN1C < C=C[C@@]1(Br)O[C@@]1(Cl)/C(C)=N/C < [CH2-][N+]1=C(C)C(Cl)OC(Br)=CC1 < C=C1[C-](Cl)OC(Br)=CC[NH+]1C
0.0, 12.5, 14.1, 21.6, 28.8, 41.3, 73.0

C=C1NC(C)OC1=O < Cc1[nH+]c(C)c([O-])o1 < CC(=O)NC(C)=C=O < CC(=C=O)/N=C(\C)O < C=C(O)NC(C)=C=O
0.0, 8.5, 9.6, 20.8, 35.7